Calculated barriers (gas phase, electronic energies; closed-shell steps only; ±0.7 kcal/mol)

C[C@H](CCl)[C@H](/C=[N:1]/[OH:2])CO>>C[C@H](CCl)[C@H](/C=[NH+:1]/[O-:2])CO
broken O2–H3; formed N1–H3
activation energy 58.5 kcal/mol

C[C@@H:1]([C@H](/C=N/O)CO)[CH2:2][Cl:3]>>C[C:1](C(/C=N/O)CO)=[CH2:2].[ClH:3]
broken C1–H4, C2–Cl3; formed Cl3–H4
activation energy 61.9 kcal/mol

C[C@H](CCl)[C@@H](CO)/[CH:1]=[N:2]/[OH:3]>>C[C@H](CCl)[C@@H](CO)[C:1]#[N:2].[OH2:3]
broken C1–H4, N2–O3; formed O3–H4
activation energy 62.6 kcal/mol

C[C@H](CCl)[C@@H](C[OH:3])/[CH:1]=[N:2]/O>>C[C@H](CCl)[C@H]1C[O:3][C@H:1]1[NH:2]O
broken O3–H4; formed C1–O3, N2–H4
activation energy 66.6 kcal/mol

C[C@H](CCl)[C@H:1](/C=N/O)[CH2:2][OH:3]>>CC(CCl)[CH2:1]/C=N/O.[CH2:2]=[O:3]
broken C1–C2, O3–H4; formed C1–H4
activation energy 93.5 kcal/mol


OC1CNC(=C=[CH2:1])C1=[O:2]>>OC1CNC(C#[CH:1])=C1[OH:2]
broken C1–H3; formed O2–H3
activation energy 49.6 kcal/mol

C=[C:1]=C1NC[CH:2]([OH:3])[C:4]1=O>>C=[CH:1]C(NC[CH:2]=[O:3])=[C:4]=O
broken C2–C4, O3–H5; formed C1–H5
activation energy 57.5 kcal/mol

C=[C:1]=C1C(=O)C(O)C[NH:2]1>>C=[CH:1]C1=[N:2]CC(O)C1=O
broken N2–H3; formed C1–H3
activation energy 58.8 kcal/mol

C=C=C1C(=O)[CH:3](O)[CH2:2][NH:1]1>>C=C=C(C(=O)[CH2:3]O)[N:1]=[CH2:2]
broken N1–H4, C2–C3; formed C3–H4
activation energy 67.7 kcal/mol

C=C=C1NC[CH:1]([OH:2])[C:3]1=[O:4]>>C=C=C(NC[CH:1]=[O:2])[C:3][OH:4]
broken C1–C3, O2–H5; formed O4–H5
activation energy 69.5 kcal/mol

C=C=C1N[CH2:1][CH:2]([OH:3])C1=O>>C=C=C1N[CH:1]=[CH:2]C1=O.[OH2:3]
broken C1–H4, C2–O3; formed O3–H4
activation energy 74.6 kcal/mol